Calculated reactions (gas phase, electronic energies; relative to the pair in contact; products in contact; ±2 kJ/mol)

C=C[CH2:1][Cl:2].[BH4-:3]>>C=C[CH3:1].[BH3:3].[Cl-:2]
broken C1–Cl2, B3–H4; formed C1–H4
Ea = 74 kJ/mol   energy change -53 kJ/mol

ClC[CH:1]=[CH2:2].[BH4-:3]>>ClC[CH:1]1[CH2:2][BH2-:3]1.[H:4][H:5]
broken B3–H4, B3–H5; formed C1–B3, C2–B3, H4–H5
Ea = 280 kJ/mol   energy change -6 kJ/mol

C/C=C\[CH2:1][Cl:2].N#[C-:3]>>C/C=C\[CH2:1][C:3]#N.[Cl-:2]
broken C1–Cl2; formed C1–C3
Ea = 48 kJ/mol   energy change -151 kJ/mol

C/[CH:1]=C\[CH2:2][Cl:3].N#[C-:4]>>C[CH:1](C=[CH2:2])[C:4]#N.[Cl-:3]
broken C2–Cl3; formed C1–C4
Ea = 77 kJ/mol   energy change -146 kJ/mol

C(=C/[CH3:3])/[CH2:1][Cl:2].N#[C-:4]>>C(C=[CH2:3])=[CH2:1].N#[CH:4].[Cl-:2]
broken C1–Cl2, C3–H5; formed H5–C4
Ea = 92 kJ/mol   energy change -80 kJ/mol

C(=C/[CH3:3])/[CH2:1][Cl:2].[C-]#[N:4]>>C(C=[CH2:3])=[CH2:1].[C-]#[NH+:4].[Cl-:2]
broken C1–Cl2, C3–H5; formed H5–N4
Ea = 113 kJ/mol   energy change -41 kJ/mol

C/C=[CH:1]\CCl.N#[C-:2]>>C[CH-][CH:1](CCl)[C:2]#N
formed C1–C2
Ea = 122 kJ/mol   energy change 93 kJ/mol

ClC/[CH:1]=[CH:2]/CCl.[OH+]=[CH2:3]>>[OH+]=[CH:3][CH:2](CCl)[CH2:1]CCl
broken C3–H4; formed C1–H4, C2–C3
Ea = 41 kJ/mol   energy change -128 kJ/mol